Easiest reactions found, calculated (gas phase, electronic energies; products apart; closed-shell steps only)

COCOC(=O)OC
1. COCOC.O=C=O; Ea = 73.3 ± 0.3 kcal/mol   ΔE -3.0 ± 0.3 kcal/mol
2. C=O.C=O.COC=O; Ea = 81.3 ± 0.3 kcal/mol   ΔE 41.7 ± 0.3 kcal/mol
3. C=O.COC(=O)OC; Ea = 83.2 ± 0.3 kcal/mol   ΔE 14.1 ± 0.3 kcal/mol
4. COC1(O)COCO1; Ea = 86.4 ± 0.3 kcal/mol   ΔE 10.5 ± 0.3 kcal/mol
5. COCOC1(O)CO1; Ea = 89.4 ± 0.3 kcal/mol   ΔE 34.1 ± 0.3 kcal/mol
6. CO.O=C1COCO1; Ea = 90.0 ± 0.3 kcal/mol   ΔE 15.3 ± 0.3 kcal/mol
7. C.C=O.C=O.O=C=O; Ea = 100.8 ± 0.3 kcal/mol   ΔE 17.9 ± 0.3 kcal/mol
8. COC(=O)COCO; Ea = 101.0 ± 0.4 kcal/mol   ΔE 2.3 ± 0.3 kcal/mol
9. C=O.COCO[C]O; Ea = 107.9 ± 0.3 kcal/mol   ΔE 72.8 ± 0.3 kcal/mol

C[Si](C)(C)COC(=O)OCS
1. C=S.C[Si](C)(C)COC(=O)O; Ea = 29.9 ± 0.8 kcal/mol   ΔE 17.9 ± 0.8 kcal/mol
2. C[Si](C)(C)COC(=O)OC=S.[H][H]; Ea = 87.1 ± 0.8 kcal/mol   ΔE 31.9 ± 0.8 kcal/mol
3. CC(=O)OCS.C[Si]1(C)CO1; Ea = 94.9 ± 0.8 kcal/mol   ΔE 21.7 ± 0.8 kcal/mol
4. C[Si](C)(CO)CC(=O)OCS; Ea = 96.0 ± 0.8 kcal/mol   ΔE 3.2 ± 0.8 kcal/mol

O=C(OCCO)OCc1cccs1
1. OC1(OCc2cccs2)OCCO1; Ea = 46.9 ± 0.9 kcal/mol   ΔE 11.7 ± 0.9 kcal/mol
2. C=CO.O=C(O)OCc1cccs1; Ea = 54.2 ± 0.9 kcal/mol   ΔE 11.7 ± 0.9 kcal/mol
3. C=O.COC(=O)OCc1cccs1; Ea = 92.2 ± 0.9 kcal/mol   ΔE 21.2 ± 0.9 kcal/mol
4. O=C(O/C=C\C=C/C=S)OCCO; Ea = 100.0 ± 0.9 kcal/mol   ΔE 33.1 ± 0.9 kcal/mol

COC(=O)OCP(C)C
1. COC1(O)CP(C)CO1; Ea = 77.5 ± 0.6 kcal/mol   ΔE 11.7 ± 0.6 kcal/mol
2. COC(=O)CP(C)CO; Ea = 92.9 ± 0.6 kcal/mol   ΔE 4.1 ± 0.6 kcal/mol
3. C.C=O.C=PC.O=C=O; Ea = 95.9 ± 0.6 kcal/mol   ΔE 33.8 ± 0.6 kcal/mol
4. C=O.CP(C)COC=O; Ea = 97.6 ± 0.7 kcal/mol   ΔE 28.3 ± 0.6 kcal/mol
5. COP(C)COC(C)=O; Ea = 97.6 ± 0.7 kcal/mol   ΔE -1.8 ± 0.6 kcal/mol
6. C=PC.COC(=O)OC; Ea = 102.9 ± 0.6 kcal/mol   ΔE 29.9 ± 0.6 kcal/mol
7. CO[C]O.CP(C)C=O; Ea = 104.1 ± 0.6 kcal/mol   ΔE 66.8 ± 0.6 kcal/mol

COC(=O)OCNC(C)=O
1. C=NC(C)=O.COC(=O)O; Ea = 33.6 ± 0.7 kcal/mol   ΔE 27.1 ± 0.7 kcal/mol
2. COC(=O)OC/N=C(\C)O; Ea = 48.6 ± 0.7 kcal/mol   ΔE 14.4 ± 0.7 kcal/mol
3. C=O.COC(=O)OC(C)=N; Ea = 54.2 ± 0.7 kcal/mol   ΔE 39.3 ± 0.7 kcal/mol
4. COC1(O)OCN1C(C)=O; Ea = 65.7 ± 0.7 kcal/mol   ΔE 33.2 ± 0.7 kcal/mol
5. C=C=O.COC(=O)OCN; Ea = 81.1 ± 0.7 kcal/mol   ΔE 38.8 ± 0.7 kcal/mol
6. C.COC(=O)OCN=C=O; Ea = 90.0 ± 0.7 kcal/mol   ΔE 18.8 ± 0.7 kcal/mol

O=C(OCCCl)OCc1ccc(Cl)cc1
1. C=CCl.O=C(O)OCc1ccc(Cl)cc1; Ea = 54.0 ± 1.1 kcal/mol   ΔE 15.4 ± 1.1 kcal/mol
2. C=C1C=CC(Cl)=CC1OC(=O)OCCCl; Ea = 56.1 ± 1.1 kcal/mol   ΔE 29.8 ± 1.1 kcal/mol

CS(=O)(=O)COC(=O)OCN
1. C=N.CS(=O)(=O)COC(=O)O; Ea = 28.0 ± 0.8 kcal/mol   ΔE 18.8 ± 0.8 kcal/mol
2. C=S(=O)(O)COC(=O)OCN; Ea = 66.5 ± 0.8 kcal/mol   ΔE 48.0 ± 0.8 kcal/mol
3. CS1(=O)(OC(=O)OCN)CO1; Ea = 73.1 ± 0.8 kcal/mol   ΔE 61.7 ± 0.8 kcal/mol

COC(=O)COC(=O)OCc1ccco1
1. C=O.COC(=O)COC(=O)c1ccco1; Ea = 87.5 ± 0.6 kcal/mol   ΔE 23.8 ± 0.6 kcal/mol